Calculated reactions, lowest barriers found (gas phase, no zero-point energy; reactants and products apart; closed-shell steps only)

CCSN=C=S.NC=C=C=NN
* CC[S+]1N=C([S-])C(N)C1=C=NN, energy change -12.3 ± 0.9 kcal/mol; barrier 32.6 ± 2.2 kcal/mol  ([3+2] cycloaddition)
* C=C.NN=C=C=CNS/N=C\S, energy change +26.7 ± 0.9 kcal/mol; barrier 60.4 ± 2.2 kcal/mol

B[C@@]12C[C@@H]1CN2C
* BC1C[C]N(C)C1, energy change -1.8 ± 0.5 kcal/mol; barrier 26.3 ± 0.5 kcal/mol

CC/N=C(\C)B(C)C
* C=[B-](C)/[N+](=C/C)CC, energy change +7.8 ± 0.6 kcal/mol; barrier 61.0 ± 0.6 kcal/mol
* C.C=NC(=C)B(C)C, energy change +18.8 ± 0.6 kcal/mol; barrier 75.9 ± 0.6 kcal/mol  (loss of methane)
* C=C(NCC)B(C)C, energy change -1.4 ± 0.6 kcal/mol; barrier 88.1 ± 0.6 kcal/mol  ([1,3] hydrogen shift)